Calculated reactions, lowest barriers found (gas phase, no zero-point energy; products apart)

From C=CCO/C=C\C=O
* C=CCC(C=O)C=O, Ea = 1.31 ± 0.01 eV, ΔE = -0.55 ± 0.01 eV  ([3,3] sigmatropic shift)
* OC1C=COC=CC1, Ea = 1.73 ± 0.02 eV, ΔE = -0.38 ± 0.01 eV
* C1=C[C@H]2C[C@H](CO2)O1, Ea = 1.78 ± 0.01 eV, ΔE = -0.75 ± 0.01 eV
* C=CC.O=C=CC=O, Ea = 1.93 ± 0.02 eV, ΔE = 0.06 ± 0.01 eV  (loss of propene)
* C=CCOC=C=CO, Ea = 3.04 ± 0.01 eV, ΔE = 1.07 ± 0.01 eV  ([1,3] hydrogen shift)
* O=CCC1C=CCO1, Ea = 3.69 ± 0.01 eV, ΔE = -0.65 ± 0.01 eV

* * *

From C=C(CN)CO/C=C/O
* C=C(CN)CC(O)C=O, Ea = 1.38 ± 0.03 eV, ΔE = -1.04 ± 0.03 eV  ([3,3] sigmatropic shift)
* C=C([CH-]/[O+]=C\CO)CN, Ea = 2.36 ± 0.03 eV, ΔE = 1.66 ± 0.03 eV  ([1,4] hydrogen shift)
* C=C(CN)COCC=O, Ea = 2.74 ± 0.03 eV, ΔE = -0.34 ± 0.03 eV  ([1,3] hydrogen shift)
* C=CCO/C=C/O.C=N, Ea = 4.64 ± 0.03 eV, ΔE = 1.06 ± 0.03 eV